Calculated reaction energies (gas phase, no zero-point energy; products apart, ions in contact; closed-shell steps only; from a machine-learned potential)

reaction, reaction energy (kcal/mol)
CN1CP(N)C(C)(O)N1>>CC1=NN(C)CP1N.O,-0.7 ± 0.7
CN1CP(N)C(C)(O)N1>>C=NCP(N)C(C)(N)O,-9.7 ± 0.6
CN1CP(N)C(C)(O)N1>>CC([O-])=P(=[NH2+])CN(C)N,6.5 ± 0.6
CN1CP(N)C(C)(O)N1>>C=C(O)P(N)CN(C)N,16.6 ± 0.6
CC(=O)C[C@@H](O)[C@H](O)C=O>>C=C(C)O.O=CC(O)C=O,30.6 ± 0.4
CC(=O)C[C@@H](O)[C@H](O)C=O>>CC(=O)CC=O.O/C=C/O,33.8 ± 0.4
CC(=O)C[C@@H](O)[C@H](O)C=O>>CC(=O)C[C@@H](O)[C@@H]1O[C@H]1O,19.2 ± 0.4
CC(=O)C[C@@H](O)[C@H](O)C=O>>C[C@]1(O)C[C@H]([C@H](O)C=O)O1,14.7 ± 0.4
CC(=O)C[C@@H](O)[C@H](O)C=O>>CC(=O)/C=C/C(O)C=O.O,17.2 ± 0.4
CC(=O)C[C@@H](O)[C@H](O)C=O>>C/C(O)=C/[C@@H](O)[C@H](O)C=O,15.1 ± 0.4
CC(=O)C[C@@H](O)[C@H](O)C=O>>CC(C)=O.O=CC(O)C=O,19.6 ± 0.4
CC(=O)C[C@@H](O)[C@H](O)C=O>>C=O.CC(=O)CC(O)C=O,24.5 ± 0.4
CP(C)(=O)CC1CC1>>C=P(C)(O)CC1CC1,36.2 ± 0.6
CP(C)(=O)CC1CC1>>CP(C)(O)=CC1CC1,37.5 ± 0.6
CP(C)(=O)CC1CC1>>CP1(C)(O)CC12CC2,60.9 ± 0.6
CP(C)(=O)CC1CC1>>C=CCOP(=C)(C)C,40.7 ± 0.6
C=C=C1OCO/C(=N/C)S1>>C=C[C@@]12OCO[C@]1(N=C)S2,-12.7 ± 0.7
C=C=C1OCO/C(=N/C)S1>>C#C[C@@]12OCO[C@]1(NC)S2,6.3 ± 0.7
C=C=C1OCO/C(=N/C)S1>>CN1CC#COCOC1=S,20.1 ± 0.7
C=C=C1OCO/C(=N/C)S1>>CC#CS/C(=N\C)OC=O,-12.7 ± 0.7
C=C=C1OCO/C(=N/C)S1>>C=C=COCOC(=S)N=C,11.6 ± 0.7
CSCC([O-])(O)F>>CSCC(=O)[O-].F,-26.2 ± 0.5
CSCC([O-])(O)F>>CSC.O=C([O-])F,-19.4 ± 0.5
CSCC([O-])(O)F>>C[S-].O=C(F)CO,4.9 ± 0.5
CSCC([O-])(O)F>>CO.O=C(F)C[S-],3.5 ± 0.5
CC(C)C(=O)C(=O)C=O>>CC(C)C(O)=C=O.[C-]#[O+],16.2 ± 0.4
CC(C)C(=O)C(=O)C=O>>CC(C)=C1OC(O)C1=O,10.0 ± 0.4
CC(C)C(=O)C(=O)C=O>>CC(C)C(=O)[C]O.[C-]#[O+],48.2 ± 0.4
CC(C)C(=O)C(=O)C=O>>C=CC.O=C=C(O)C=O,33.1 ± 0.4
CC(C)C(=O)C(=O)C=O>>CC(C)=C(O)C(=O)C=O,1.6 ± 0.4